Calculated relative energies of isomers, eV (electronic energies, gas phase; best shapes found)

isomer,energy
CC(=O)CC1=CP1,0.00
C=C(C)OC1=CP1,0.95 ± 0.02
CC1=[O+]C([PH-])=CC1,1.17 ± 0.09
CC1=[O+][C-]2PC2C1,1.91 ± 0.02
C=C(C)O[C]C=P,2.01 ± 0.02
C[C-](C)/[O+]=C1C=P/1,2.30 ± 0.09

isomer,energy
CC#CC(C)(C)C(O)C(=O)Cl,0.00
CC#CC(C)(C)/C(O)=C(/O)Cl,0.83 ± 0.03
C=C=C1C(C)(C)[C@@]1(O)[C@@H](O)Cl,1.47 ± 0.03

isomer,energy
C=CC(O)CN,0.00
C=CC(N)CO,0.04 ± 0.02
NC/C=C\CO,0.27 ± 0.02
OCCC1CN1,0.50 ± 0.02
NCCC1CO1,0.61 ± 0.02

isomer,energy
C=C(S)C12N=S1N2C,0.00
C/N=C1\C(=S)CN1S,0.12 ± 0.09
C=C1S[SH+]N=C1[N-]C,0.27 ± 0.09
C=C(S)/C(N=S)=N\C,0.72 ± 0.09
C=C([S-])/C(=N\C)[NH+]=S,0.85 ± 0.09